Isomers by computed energy, kcal/mol (gas phase, electronic energies; best shapes found; from a machine-learned potential, ±0.6 kcal/mol)

N=CN1CCSC1  0
C=[N+](C=N)CC[S-]  51
N=C[NH+]1C[CH-]SC1  83

---

CC(=N)[C@H]1/C(=C/F)[C@@]1(C)F  0
C=C(N)[C@H]1/C(=C/F)[C@@]1(C)F  5
C/C(N)=C/C(C)(F)C#CF  12

---

C=CC(O)(CBr)NC=O  0
C=CC(O)(CBr)[N+](=C)[O-]  59
C=CC(O)(CBr)N1CO1  68
C[C@H]1O[C@]1(CBr)N1CO1  77

---

CC(=O)CSCCC=O  0
CC(=O)COC1CCS1  15
CC(=O)CO/C=C/CS  19

---

N[C@H]1C[Si@H]2C[C@]1(O)CO2  0
N[C@H]1C[SiH2]CC(=O)[C@H]1O  17
N[C@H]1C[SiH2]C[C@]1(O)C=O  25
N=CC[SiH2]C/C(O)=C/O  44
N[C@H]1C[SiH2]C[C@@]12O[C@H]2O  46
N/C=C\[SiH2]C/C(O)=C\O  48

---

CC1=C[C@H](C)[C@H](O)S1  0
CC/C=C(/C)SC=O  7
CC(=S)CC(C)C=O  8
C/C(S)=C/C(C)C=O  11